Isomers by computed energy, kcal/mol (gas phase, no zero-point energy; best shapes found; from a machine-learned potential, ±0.5 kcal/mol)

CC1=CCBCC1  0.0
C=C1CCBCC1  2.9
C=C1CCBC1C  6.7
BC(C)C(=C)C=C  29.8
B=CCC(=C)CC  47.7